Computed reactions, easiest found (electronic energies, gas phase; reactants and products apart; closed-shell steps only)

{"reactant": "NCC1NN=C1C=O", "reactions_kcal_mol": [{"product": "N=N/C(C=O)=C\\CN", "barrier": 35, "reaction_energy": -2, "error": 1, "type": "ring opening"}, {"product": "C=N.O=CC1=CNN1", "barrier": 54, "reaction_energy": 33, "error": 1}, {"product": "N#CC=O.N=CCN", "barrier": 54, "reaction_energy": -11, "error": 1, "type": "retro-[2+2] cycloaddition"}, {"product": "O=C[C@@]12NC[C@@H]1NN2", "barrier": 68, "reaction_energy": 19, "error": 2}, {"product": "CN.O=CC1=NN=C1", "barrier": 79, "reaction_energy": 54, "error": 1, "type": "loss of methylamine"}, {"product": "NCC1N=N/C1=C/O", "barrier": 88, "reaction_energy": 11, "error": 1, "type": "[1,5] hydrogen shift"}]}


{"reactant": "O[C@@]1(S)C[C@@H]1Cl.S=CC1CC1", "reactions_kcal_mol": [{"product": "O[C@@]1(S[C@@H](S)C2CC2)C[C@@H]1Cl", "barrier": 21, "reaction_energy": -21, "error": 1, "type": "addition"}]}


{"reactant": "C/C(C(=O)[SiH3])=C(\\N)CN", "reactions_kcal_mol": [{"product": "CC1=C([SiH3])OC1(N)CN", "barrier": 32, "reaction_energy": 19, "error": 1, "type": "ring closure (ring of 4)"}, {"product": "C/C(C=O)=C(\\N)CN[SiH3]", "barrier": 50, "reaction_energy": -16, "error": 1}, {"product": "C[C@@]1([C@H](N)CN)[SiH2]C1=O", "barrier": 55, "reaction_energy": 34, "error": 1}, {"product": "CC(C(=N)CN)C(=O)[SiH3]", "barrier": 61, "reaction_energy": 6, "error": 1, "type": "[1,3] hydrogen shift"}, {"product": "C[C@@H](C(=O)[SiH3])[C@]1(N)CN1", "barrier": 70, "reaction_energy": 18, "error": 1}]}


{"reactant": "C=NC(F)CO.O=C=NOc1nsso[nH]1", "reactions_kcal_mol": [{"product": "C=NC(F)CO/C(O)=N\\Oc1nsso[nH]1", "barrier": 29, "reaction_energy": -18, "error": 1, "type": "addition"}]}


{"reactant": "COC1=NOCC(S)=C=C1F", "reactions_kcal_mol": [{"product": "COC1=NOCC(=S)C=C1F", "barrier": 26, "reaction_energy": -35, "error": 1, "type": "[1,3] hydrogen shift"}, {"product": "COC1=[NH+]OCC([S-])=C=C1F", "barrier": 31, "reaction_energy": 13, "error": 1, "type": "[1,5] hydrogen shift"}, {"product": "COC1=NOC=C(S)C#C1.F", "barrier": 76, "reaction_energy": 27, "error": 1, "type": "loss of hydrogen fluoride"}]}


{"reactant": "CC1=NCC=CC1C", "reactions_kcal_mol": [{"product": "C[C@@H]1[C@@H]2CC=N[C@]12C", "barrier": 62, "reaction_energy": 9, "error": 1}, {"product": "C.Cc1ccccn1", "barrier": 64, "reaction_energy": -13, "error": 1, "type": "loss of methane"}, {"product": "C=C1NCC=CC1C", "barrier": 65, "reaction_energy": 7, "error": 1, "type": "[1,3] hydrogen shift"}, {"product": "CC1=C[C@@H]2CN2[C@@H]1C", "barrier": 67, "reaction_energy": 20, "error": 1}, {"product": "C=C1[C@@H](C)C[C@H]2CN12", "barrier": 87, "reaction_energy": 23, "error": 1}]}


{"reactant": "NC1(O)CB[SiH2]C1", "reactions_kcal_mol": [{"product": "C[BH-]1OC(=[NH2+])C[SiH2]1", "barrier": 36, "reaction_energy": -28, "error": 1}, {"product": "N.O=C1CB[SiH2]C1", "barrier": 40, "reaction_energy": 6, "error": 1, "type": "loss of ammonia"}, {"product": "N.OC1=CB[SiH2]C1", "barrier": 42, "reaction_energy": 2, "error": 1, "type": "loss of ammonia"}, {"product": "[NH3+][BH-]1CC(=O)C[SiH2]1", "barrier": 42, "reaction_energy": -29, "error": 1}, {"product": "N=C1CB[SiH2]C1.O", "barrier": 53, "reaction_energy": 12, "error": 1, "type": "loss of water"}]}


{"reactant": "CCC(C)(CC)C(O)O", "reactions_kcal_mol": [{"product": "CCC(C)(C=O)CC.O", "barrier": 46, "reaction_energy": 8, "error": 1, "type": "loss of water"}, {"product": "CCC(C)CC.O=CO", "barrier": 82, "reaction_energy": 1, "error": 1, "type": "loss of formic acid"}, {"product": "CCC(=CO)CC.CO", "barrier": 118, "reaction_energy": 32, "error": 1, "type": "loss of methanol"}]}


{"reactant": "C=C1C=C(N)OP(C)C1(C)Cl", "reactions_kcal_mol": [{"product": "C=C1CC(=N)OP(C)C1(C)Cl", "barrier": 64, "reaction_energy": 2, "error": 1, "type": "[1,3] hydrogen shift"}, {"product": "C=C1C=C([NH-])[OH+]P(C)C1(C)Cl", "barrier": 64, "reaction_energy": 59, "error": 1, "type": "[1,3] hydrogen shift"}, {"product": "CP1O[C@@]2(N)C=C(C2)[C@]1(C)Cl", "barrier": 70, "reaction_energy": 52, "error": 1, "type": "ring closure (ring of 4)"}, {"product": "C=C(C=C=N)C(C)(Cl)P(C)O", "barrier": 71, "reaction_energy": 26, "error": 1}, {"product": "C=C(/C(C)=C\\C(N)=O)P(C)Cl", "barrier": 71, "reaction_energy": -8, "error": 1}, {"product": "CC1=CC(=N)OP(C)C1(C)Cl", "barrier": 93, "reaction_energy": -3, "error": 1, "type": "[1,5] hydrogen shift"}]}


{"reactant": "CC(C)C(BC=N)CC(=O)F", "reactions_kcal_mol": [{"product": "CC(C)C1[BH-](C=[NH2+])C1C(=O)F", "barrier": 26, "reaction_energy": -9, "error": 1}, {"product": "CC(C)B(C=N)CCC(=O)F", "barrier": 50, "reaction_energy": -7, "error": 1}, {"product": "CC(C)C(BC=N)/C=C(/O)F", "barrier": 81, "reaction_energy": 21, "error": 1, "type": "[1,3] hydrogen shift"}, {"product": "CC(C)C(BC=N)CF.[C-]#[O+]", "barrier": 95, "reaction_energy": 23, "error": 1, "type": "loss of carbon monoxide"}]}


{"reactant": "CC(C)=NC#N.OCC(F)(S)S", "reactions_kcal_mol": [{"product": "CC(C)(NC#N)SC(F)(S)CO", "barrier": 30, "reaction_energy": -13, "error": 1, "type": "addition"}, {"product": "CC(C)N=C=N.O=CC(F)(S)S", "barrier": 51, "reaction_energy": 9, "error": 1}, {"product": "CC(C)(NC#N)C(O)C(F)(S)S", "barrier": 80, "reaction_energy": -14, "error": 1, "type": "addition"}, {"product": "CC(C)N(C#N)SC(F)(S)CO", "barrier": 85, "reaction_energy": -3, "error": 1, "type": "addition"}]}


{"reactant": "CN1[C@@H]2C(=O)C=C[C@@H]21", "reactions_kcal_mol": [{"product": "C=NC1C=CCC1=O", "barrier": 38, "reaction_energy": -13, "error": 1}, {"product": "C[n+]1cccc([O-])c1", "barrier": 45, "reaction_energy": -24, "error": 2, "type": "ring opening"}, {"product": "C=NC1CC=CC1=O", "barrier": 68, "reaction_energy": -18, "error": 1}]}